Isomers by computed energy, kJ/mol (electronic energies, gas phase; best shapes found; ±2 kJ/mol)

isomer,energy
CC1CN=C(C=C=S)C1,0
CC1CNC(=C=C=S)C1,23
CC1CC2=CC(=S)N2C1,87
C=N/C(C=C=S)=C\CC,107

isomer,energy
N=CC1=NC(=O)/C(=C\O)O1,0
O=C1N=C=CNO/C1=C/O,335
O=CC1=C(O)N=C=CNO1,361

isomer,energy
C=C(C)C(=O)/C=N/C,0
CN/C=C/C(C)=C=O,23
CN/C=C\C(C)=C=O,28
CNC1C=C(C)C1=O,33
C=C1[C@H]2[C@H](NC)[C@@]12O,222

isomer,energy
CC(=N)C=C=S,0
CC(N)=C=C=S,18
CC(=N)C#CS,66